Calculated relative energies of isomers, kcal/mol (gas phase, no zero-point energy; best shapes found; machine-learned potential, ±0.6 kcal/mol)

CC1=NC(=O)C(C)CS1 < C=C1NC(=O)C(C)CS1 < CC1=NC(O)=C(C)CS1 < C/C=N/C(=O)C(C)C=S < CC1=N[C@@]2(O)C[C@H]2CS1 < CC1=[NH+]C([O-])=C(C)CS1
0.0, 0.4, 9.9, 25.2, 25.3, 30.2

CS(=O)C=C=O < [CH2-][S+]1CC(=O)O1 < C[S+](O)C#C[O-] < [CH2-][S+](O)C=C=O < C=S(=O)=CC=O
0.0, 1.1, 18.2, 29.8, 39.2

CC/C(C=O)=C(/F)S < O[C@@H]1CC[C@@H]1C(F)=S < OC1CC/C1=C(/F)S
0.0, 7.4, 18.6

O=C=Cc1ccc(Cl)cc1 < O=C=C=C1C=CC(Cl)C=C1 < O=C1[C@@H]2C(Cl)=CC=C3[C@H]1[C@@H]32
0.0, 39.7, 78.0

CC1N=CC(=O)O1 < CC(=O)NC=C=O < CC(=N)OC=C=O < C=C(O)NC=C=O
0.0, 15.7, 39.4, 42.9

CC1(N)CNC(=O)C1=O < C=C(N)CNC(=O)C=O < CC1(N)CNC(=C=O)O1
0.0, 13.0, 44.1